Computed reactions, easiest found (electronic energies, gas phase; relative to separate molecules; products apart, ions in contact; closed-shell steps only; machine-learned potential)

CN(C)C(C)(C)CCl

| product | barrier (kcal/mol) | reaction energy (kcal/mol) |
|---|---|---|
| CC1(C)C[N+]1(C)C.[Cl-] | 34 ± 1 | 33 ± 1 |
| CCC(C)(Cl)N(C)C | 52 ± 1 | -9 ± 1 |
| CC(C)=CCl.CNC | 64 ± 1 | 16 ± 1 |
| C.C=C(CCl)N(C)C | 96 ± 1 | 16 ± 1 |

CC1(C)OC1(C)Cl

| product | barrier (kcal/mol) | reaction energy (kcal/mol) |
|---|---|---|
| CC(=O)C(C)(C)Cl | 36 ± 1 | -20 ± 1 |
| C=C1OC1(C)C.Cl | 47 ± 1 | 27 ± 1 |
| C=C(Cl)C(C)(C)O | 65 ± 1 | -6 ± 1 |

C=[N+](C)Cc1ccc(C)cc1

| product | barrier (kcal/mol) | reaction energy (kcal/mol) |
|---|---|---|
| C=[N+]1CC2(C=CC(C)=CC2)C1 | 67 ± 1 | 37 ± 1 |

O=C=NSC1CN1

| product | barrier (kcal/mol) | reaction energy (kcal/mol) |
|---|---|---|
| [O-]C1=NSCC=[NH+]1 | 42 ± 2 | -7 ± 1 |
| OC1=NSC2CN12 | 42 ± 1 | -3 ± 1 |
| N#CO.S=C1CN1 | 60 ± 1 | 30 ± 1 |
| C1=NC1.O=C=NS | 60 ± 1 | 33 ± 1 |
| C/N=C\SN=C=O | 66 ± 1 | -14 ± 1 |
| N=C=O.S=C1CN1 | 74 ± 1 | 6 ± 1 |
| C1=NC1.O=CN=S | 77 ± 2 | 66 ± 2 |

F.N#CBr

| product | barrier (kcal/mol) | reaction energy (kcal/mol) |
|---|---|---|
| N=C(F)Br | 50 ± 1 | -10 ± 1 |
| Br.N#CF | 74 ± 1 | 16 ± 1 |
| C#N.FBr | 98 ± 2 | 38 ± 1 |

CP(C)CCOC(N)=O

| product | barrier (kcal/mol) | reaction energy (kcal/mol) |
|---|---|---|
| C=CP(C)C.NC(=O)O | 47 ± 1 | 15 ± 1 |
| CP(C)CCOC(=N)O | 52 ± 1 | 20 ± 1 |
| CP(C)CCO.N=C=O | 56 ± 1 | 24 ± 1 |
| CP(C)CC=O.N[C]O | 97 ± 1 | 61 ± 1 |
| CP1CCOC(C)(N)O1 | 103 ± 1 | 7 ± 1 |